Loss of ammonia, calculated (gas phase, electronic energies; products apart; closed-shell steps only; from a machine-learned potential)

(reaction energy; kJ/mol)
C=C1C[C@@H](Cl)C[C@@H]1N | C=C1C=CC(Cl)C1.N | +45 ± 2
NCCC=C=C=O | C=CC=C=C=O.N | +49 ± 2
NC(=O)[C@@H]1C[C@@H]2CCC[C@H]1C2 | N.O=C=C1C[C@@H]2CCC[C@H]1C2 | +158 ± 3
C=C(/C(C)=C\C)C(N)O | C=C(C=O)/C(C)=C\C.N | +30 ± 3
CNC(N)(N)CF | C/N=C(/N)CF.N | +29 ± 2
CO[C@@H](N)[C@@H](C)[C@@](C)(N)S | C=C(S)[C@H](C)[C@H](N)OC.N | +70 ± 3
CC(C)NCCCN | C=CCNC(C)C.N | +63 ± 2
CC#C/C(C)=N/CN | C=NC(=C)C#CC.N | +68 ± 2
C#CCC(N)C1=CC1 | C#CCC=C1C=C1.N | +87 ± 2
N[C@@H]1C[SiH2][C@H]2CN12 | C1=CN2CC2[SiH2]1.N | +63 ± 2
CC(C)CC(N)CBr | CC(C)/C=C\CBr.N | +69 ± 2
NBCN | B1CN1.N | +206 ± 1
CC/C(=N/[C@@H](C)N)[C@H](C)P | C=C/N=C(/CC)C(C)P.N | +77 ± 3
CC(N)CCCO | C=CCCCO.N | +70 ± 2